Calculated reactions, lowest barriers found (gas phase, electronic energies; products apart; from a machine-learned potential, ±0.5 kcal/mol)

reactant: C=C(O)C#COC(Br)CC
product: Br.C=C(O)C#CO/C=C/C
reaction energy: 21.3 kcal/mol
barrier: 51.0 kcal/mol

reactant: C=C(O)C#COC(Br)CC
product: CCC(Br)OC#CC(C)=O
reaction energy: -11.1 kcal/mol
barrier: 57.0 kcal/mol

* * *

reactant: CC1(C(=[NH2+])O)CO1
product: CC1(CO)OC1=[NH2+]
reaction energy: 15.7 kcal/mol
barrier: 31.8 kcal/mol

reactant: CC1(C(=[NH2+])O)CO1
product: CC(=O)CC(=[NH2+])O
reaction energy: -30.3 kcal/mol
barrier: 52.7 kcal/mol

reactant: CC1(C(=[NH2+])O)CO1
product: CC1(C([NH3+])=O)CO1
reaction energy: 16.1 kcal/mol
barrier: 60.3 kcal/mol